[R]CC=O with cyclopentadiene (addition): computed barriers against R (gas phase, no zero-point energy; relative to separate molecules; lowest routes found; machine-learned potential)

R = acetoxy: C1=CCC=C1.CC(=O)OCC=O → CC(=O)OCCOC1C=CC=C1

barrier, kJ/mol
C1=CCC=C1.O=CCF → FCCOC1C=CC=C1: 184 ± 3
C1=CCC=C1.O=CCCCl → ClCCCOC1C=CC=C1: 195 ± 3
C1=CCC=C1.O=CCO → OCCOC1C=CC=C1: 201 ± 2
C1=CCC=C1.CC(=O)OCC=O → CC(=O)OCCOC1C=CC=C1: 202 ± 3
C1=CCC=C1.CCCC=O → CCCCOC1C=CC=C1: 204 ± 2